Lowest calculated barriers found (gas phase, electronic energies; reactants and products apart; closed-shell steps only)

Start: C=C1C(=O)C[Si@H]2S[C@@H]12
1. C=C1C(=O)C[Si-]2[SH+]C12; barrier 38 ± 1 kcal/mol; ΔE = 27 ± 1 kcal/mol  ([1,2] hydrogen shift)
2. C=C1[CH-][S+]=[SiH]CC1=O; barrier 45 ± 2 kcal/mol; ΔE = 31 ± 2 kcal/mol  (ring opening)
3. C=C(C=S)[C@@]12C[Si@H]1O2; barrier 64 ± 1 kcal/mol; ΔE = 49 ± 1 kcal/mol
4. C=C1C(O)=C[Si@H]2S[C@@H]12; barrier 67 ± 1 kcal/mol; ΔE = 6 ± 1 kcal/mol  ([1,3] hydrogen shift)
5. Cc1cs[siH]cc1=O; barrier 73 ± 1 kcal/mol; ΔE = 6 ± 1 kcal/mol
6. C=C1C(=O)C[SiH2]C1=S; barrier 74 ± 2 kcal/mol; ΔE = 16 ± 1 kcal/mol

Start: O=C(F)CCl
1. F.O=C=CCl; barrier 64 ± 1 kcal/mol; ΔE = 35 ± 1 kcal/mol  (loss of hydrogen fluoride)
2. C=C(F)OCl; barrier 76 ± 2 kcal/mol; ΔE = 65 ± 1 kcal/mol  ([1,3] shift of a group)
3. O/C(F)=C/Cl; barrier 77 ± 1 kcal/mol; ΔE = 23 ± 1 kcal/mol  ([1,3] hydrogen shift)
4. FC1(Cl)CO1; barrier 80 ± 1 kcal/mol; ΔE = 35 ± 1 kcal/mol
5. FCCl.[C-]#[O+]; barrier 97 ± 1 kcal/mol; ΔE = 16 ± 1 kcal/mol  (loss of carbon monoxide)

Start: CP(CBr)N=C=O
1. CP(Br)CN=C=O; barrier 47 ± 1 kcal/mol; ΔE = -1 ± 1 kcal/mol
2. CP(CBr)OC#N; barrier 63 ± 1 kcal/mol; ΔE = 23 ± 1 kcal/mol  ([1,3] shift of a group)
3. C=PCBr.N#CO; barrier 64 ± 1 kcal/mol; ΔE = 64 ± 1 kcal/mol
4. C/P=C\Br.N#CO; barrier 65 ± 1 kcal/mol; ΔE = 60 ± 1 kcal/mol
5. C=PCBr.N=C=O; barrier 70 ± 1 kcal/mol; ΔE = 39 ± 1 kcal/mol  (loss of isocyanic acid)
6. C/P=C\Br.N=C=O; barrier 71 ± 1 kcal/mol; ΔE = 36 ± 1 kcal/mol  (loss of isocyanic acid)
7. CP1CN1C(=O)Br; barrier 78 ± 1 kcal/mol; ΔE = 25 ± 1 kcal/mol
8. C/P=N\C(=O)CBr; barrier 81 ± 1 kcal/mol; ΔE = 24 ± 1 kcal/mol  ([1,3] shift of a group)

Start: BO.O=C(F)COC(F)(F)F
1. OBOC(F)COC(F)(F)F; barrier 17 ± 1 kcal/mol; ΔE = -45 ± 1 kcal/mol  (addition)
2. O=CCOC(F)(F)F.OBF; barrier 26 ± 1 kcal/mol; ΔE = -38 ± 1 kcal/mol
3. FC(F)(F)OCC1(F)O[BH2-][OH+]1; barrier 26 ± 1 kcal/mol; ΔE = 18 ± 1 kcal/mol  ([2+2] cycloaddition)
4. BOC(=O)COC(F)(F)F.F; barrier 40 ± 1 kcal/mol; ΔE = 1 ± 1 kcal/mol
5. BOC(O)(F)COC(F)(F)F; barrier 44 ± 1 kcal/mol; ΔE = -6 ± 1 kcal/mol  (addition)

Start: CC(CS)OC(C)(C)C
1. C=C(C)C.CC(O)CS; barrier 66 ± 1 kcal/mol; ΔE = 15 ± 1 kcal/mol
2. C=CCS.CC(C)(C)O; barrier 68 ± 1 kcal/mol; ΔE = 17 ± 1 kcal/mol
3. C=C(C)OC(C)(C)C.S; barrier 78 ± 1 kcal/mol; ΔE = 18 ± 1 kcal/mol  (loss of hydrogen sulfide)
4. C=S.CCOC(C)(C)C; barrier 84 ± 1 kcal/mol; ΔE = 29 ± 1 kcal/mol
5. C=COC(C)(C)C.CS; barrier 104 ± 1 kcal/mol; ΔE = 24 ± 1 kcal/mol  (loss of methanethiol)

Start: C=C1CC1(Cl)C(=O)CCl
1. C#CC/C(Cl)=C(\O)CCl; barrier 46 ± 1 kcal/mol; ΔE = 4 ± 1 kcal/mol
2. C=C=CC(Cl)C(=O)CCl; barrier 64 ± 1 kcal/mol; ΔE = -4 ± 1 kcal/mol
3. C=C1CC1(Cl)/C(O)=C\Cl; barrier 67 ± 1 kcal/mol; ΔE = 13 ± 1 kcal/mol  ([1,3] hydrogen shift)
4. ClCC1(Cl)OCC2=C1C2; barrier 70 ± 1 kcal/mol; ΔE = 35 ± 1 kcal/mol
5. C=C1C=C1C(=O)CCl.Cl; barrier 73 ± 2 kcal/mol; ΔE = 35 ± 1 kcal/mol  (loss of hydrogen chloride)